Calculated relative energies of isomers, kcal/mol (electronic energies, gas phase; best shapes found; from a machine-learned potential)

C/C=C1\CO/C(=C/Cl)O1 < C/C=C(\CO)C(Cl)=C=O < C/C=C(\CO)OC#CCl < C/C=C1\COC(Cl)[C]O1
0.0, 3.0 ± 0.6, 46.6 ± 0.6, 49.6 ± 0.6

C=C/C=C\C#N < CC=C=CC#N < N#CCC1=CC1 < CC#CC=C=N < [C-]#[N+]C=C=CC
0.0, 15.3 ± 0.4, 36.9 ± 0.4, 37.8 ± 0.4, 39.9 ± 0.4

C=C(C)CNC(=O)OC < C=C(C)COC(=N)OC < COC(=N)O[C@H]1C[C@H]1C
0.0, 24.8 ± 0.6, 32.0 ± 0.6

C=C/C=C\C(=C)C < CC#CC=C(C)C ≈ C/C=C1/C=C(C)C1 < C/C=C1\C=C(C)C1 < C=C(C)C=C=CC < C=CC1=CC1(C)C
0.0, 6.5 ± 0.3, 6.5 ± 0.3, 6.6 ± 0.3, 9.9 ± 0.3, 30.1 ± 0.3